Lowest calculated barriers found (gas phase, electronic energies; reactants and products apart)

**NC1BN1.NP/N=C/F**

| product | reaction energy (kcal/mol) | barrier (kcal/mol) | kind |
|---|---|---|---|
| NPN1BN[C@H](N)[C@H]1F | -90.6 ± 0.6 | 12.0 ± 0.7 |  |

**CCC[C@@]1(Br)C[C@@H](C)C1**

| product | reaction energy (kcal/mol) | barrier (kcal/mol) | kind |
|---|---|---|---|
| Br.CCCC1=CC(C)C1 | 25.4 ± 0.7 | 50.5 ± 0.6 | loss of hydrogen bromide |
| C=C(Br)CCC.C=CC | 23.9 ± 0.6 | 67.6 ± 2.1 | retro-[2+2] cycloaddition |